Computed reactions and their energies (electronic energies, gas phase; reactants and products apart; closed-shell steps only)

# CC1C=CCC1=C=O

| product | reaction energy (kcal/mol) |
|---|---|
| CC1=C(C=O)CC=C1 | -12.6 ± 0.3 |
| C=C/C=C\CC#CO | 46.1 ± 0.3 |
| CC1C=CC=C1.[C-]#[O+] | -3.2 ± 0.3 |
| CC1C=CC=C1C=O | -10.2 ± 0.3 |

# C=C(F)N(N)S.C=NC1(C)[BH2-][NH2+]1

| product | reaction energy (kcal/mol) |
|---|---|
| C/C(F)=[N+](/N)[S-].C=[NH+]C1(C)[BH2-]N1 | 12.8 ± 0.9 |

# OCN=C1CC1

| product | reaction energy (kcal/mol) |
|---|---|
| C=C(C)/N=C/O | -34.8 ± 0.4 |
| C=O.N=C1CC1 | 17.4 ± 0.4 |
| C=NC1=CC1.O | 28.5 ± 0.4 |
| O=CN=C1CC1.[H][H] | 20.0 ± 0.4 |
| OCNC1=CC1 | 12.1 ± 0.4 |

# C[C@H](N)[C@H](O)BO

| product | reaction energy (kcal/mol) |
|---|---|
| C[C@H](N)[C@@H]1OB1O.[H][H] | 18.6 ± 0.5 |
| C/C=C(\O)BO.N | 8.3 ± 0.5 |
| CC=N.OBCO | 21.4 ± 0.5 |
| C/C(N)=C/BO.O | 0.4 ± 0.5 |
| C.N=CC(O)BO | 18.8 ± 0.5 |
| C[C@@H](O)[C@@H](N)BO | 1.1 ± 0.5 |

# CP(CN1N=CO1)C(F)CO

| product | reaction energy (kcal/mol) |
|---|---|
| CP(C/N=N/C=O)C(F)CO | -40.2 ± 0.8 |
| CP(C/N=N\C=O)C(F)CO | -32.6 ± 0.8 |

# C=C(F)OC.NC1=NCC1=O

| product | reaction energy (kcal/mol) |
|---|---|
| COC(C)(F)[N+]1=C(N)C([O-])=C1 | 8.4 ± 0.8 |
| COC(C)(F)NC1=NCC1=O | -26.8 ± 0.8 |
| CO[C@H](F)C[C@]1(N)N=CC1=O | -17.6 ± 0.8 |
| COC(C)(F)OC1=CN=C1N | 12.9 ± 0.8 |
| COC1(F)COC2=C(N)N1C2 | 56.5 ± 0.8 |